Computed activation energies (gas phase, electronic energies; ±0.8 kcal/mol)

# C=CB(C)/C(Br)=C/CC(O)=S

| product | barrier (kcal/mol) |
|---|---|
| C=CB(C)C(Br)C=C.O=C=S | 45.9 |
| CB1[C@H](C)[C@]1(Br)/C=C/C(O)=S | 55.8 |
| C=CB(C)/C(Br)=C/C=C(\O)S | 60.2 |
| C=CB(C)/C(Br)=C/C=C=S.O | 74.5 |
| C=CB(C)/C(Br)=C/C.O=C=S | 76.0 |